Computed reactions and their energies (electronic energies, gas phase; products apart; ±0.6 kcal/mol)

C/N=C(/O)C1=CONC1
1. CNC(=O)C1=CONC1; ΔE = -13.2 kcal/mol  ([1,3] hydrogen shift)

N#CC1(Cl)COCN1
1. Cl.N#CC1=NCOC1; ΔE = 6.4 kcal/mol  (loss of hydrogen chloride)
2. Cl.N#CC1=COCN1; ΔE = 10.4 kcal/mol  (loss of hydrogen chloride)
3. C=NC(Cl)(C#N)CO; ΔE = 7.5 kcal/mol